Easiest computed reactions found for C=C(C)c1cccs1, by partner (gas phase, no zero-point energy; relative to separate molecules; products in contact; closed-shell steps only)

- nitrone → CN1CCC(C)(c2cccs2)O1 (barrier 12.1 ± 0.8 kcal/mol, reaction energy -28.6 ± 0.9 kcal/mol)
- silane → CC(C)=C1SC=CC1[SiH3] (barrier 35.3 ± 0.6 kcal/mol, reaction energy -11.6 ± 0.6 kcal/mol)
- phosphine → CC(C)=C1SC=CC1P (barrier 32.8 ± 2.1 kcal/mol, reaction energy -6.1 ± 0.6 kcal/mol)
- hydrogen cyanide → CC1=C2SC=CC2N=CC1 (barrier 29.6 ± 0.7 kcal/mol, reaction energy -6.2 ± 0.7 kcal/mol)
- hydroxylamine → CC(C)=C1C=CC=[S+]1.N[O-] (barrier 43.9 ± 0.7 kcal/mol, reaction energy 27.3 ± 2.1 kcal/mol)